Lowest calculated barriers found (electronic energies, gas phase; reactants and products apart; ±0.7 kcal/mol)

Start: C=CN(C)C.[SiH3]C1=CCC1
1. CN(C)CCC1CCC1=[SiH2]; reaction energy -1.9 kcal/mol   Ea = 40.3 kcal/mol  (addition)
2. C=C.CN(C)[SiH2]C1=CCC1; reaction energy -17.2 kcal/mol   Ea = 49.0 kcal/mol
3. C[NH+](C)[CH-]CC1=C([SiH3])CC1; reaction energy +31.0 kcal/mol   Ea = 73.2 kcal/mol  (addition)